Computed reactant, transition state and product (electronic energies, gas phase; machine-learned potential, ±6 kJ/mol)

N#C[C@@H](CCN)[C@H]1CO1 → CC(=O)C(C#N)CCN

19
reactant, positions in Å
C 0.20 -0.93 -0.50
C 0.88 0.37 -0.06
C 1.57 0.21 1.22
N 2.10 0.08 2.24
C -0.86 -1.45 0.48
N -1.45 -2.73 0.11
C -0.09 1.53 0.02
C 0.30 2.86 -0.44
O -0.54 2.00 -1.24
H -0.26 -0.75 -1.47
H 0.96 -1.70 -0.63
H 1.64 0.63 -0.81
H -0.42 -1.55 1.47
H -1.67 -0.73 0.57
H -1.87 -2.68 -0.81
H -0.73 -3.44 0.07
H -0.86 1.45 0.78
H -0.20 3.73 -0.04
H 1.29 3.01 -0.83

19
transition state, 255 kJ/mol above the reactant
C 0.24 -0.99 -0.53
C 0.94 0.33 -0.21
C 1.49 0.35 1.15
N 1.88 0.37 2.23
C -0.83 -1.40 0.47
N -1.51 -2.65 0.16
C -0.03 1.53 -0.40
C 0.52 2.86 -0.04
O -0.68 1.55 -1.56
H -0.20 -0.88 -1.53
H 0.99 -1.78 -0.59
H 1.76 0.48 -0.91
H -0.40 -1.50 1.46
H -1.60 -0.62 0.54
H -1.94 -2.60 -0.76
H -0.85 -3.42 0.13
H -0.83 1.46 0.38
H 0.48 3.19 0.98
H 0.59 3.60 -0.83

19
product, -117 kJ/mol relative to the reactant
C 0.34 -1.06 -0.58
C 1.02 0.27 -0.23
C 1.44 0.31 1.17
N 1.76 0.33 2.28
C -0.89 -1.34 0.27
N -1.58 -2.58 -0.03
C 0.14 1.47 -0.63
C 0.07 2.65 0.30
O -0.45 1.42 -1.68
H 0.07 -1.02 -1.63
H 1.06 -1.87 -0.45
H 1.93 0.38 -0.84
H -0.62 -1.35 1.33
H -1.61 -0.52 0.14
H -1.86 -2.61 -1.00
H -0.97 -3.37 0.12
H -0.39 2.34 1.24
H 1.07 3.00 0.53
H -0.52 3.44 -0.16

Changing bonds at start, saddle and product (Å; atoms numbered as listed): C7–H17 1.08, 1.12, 2.13; C8–O9 1.43, 2.33, 2.38; C8–H17 2.19, 1.99, 1.09